Calculated reaction energies (gas phase, electronic energies; reactants and products apart; closed-shell steps only; ±2 kJ/mol)

NC1CP1N.S=C1CSC1S

| product | reaction energy (kJ/mol) |
|---|---|
| NP1C[C@H]1NS[C@@H]1CS[C@@H]1S | -35 |

* * *

CC/C(=C/O)CBr

| product | reaction energy (kJ/mol) |
|---|---|
| Br.C=C(C=O)CC | 41 |
| CCC(C=O)CBr | -22 |
| CCC/C(Br)=C/O | -4 |
| OCC1(CBr)CC1 | 40 |
| CCC(=C=O)CBr.[H][H] | 122 |

* * *

OCCCc1ccc(F)cc1

| product | reaction energy (kJ/mol) |
|---|---|
| C=CCc1ccc(F)cc1.O | 53 |
| FC1=C[C@H]2OCCC[C@@H]2C=C1 | 93 |
| C=O.CCc1ccc(F)cc1 | 80 |